Isomers by computed energy, kcal/mol (gas phase, no zero-point energy; best shapes found; ±0.7 kcal/mol)

CNCN(C)C(=N)O  0.0
COC(=N)N(C)CN  3.5
CN(CN)C1(N)CO1  24.7

C[C@]1(Br)CC[SiH2]O[C@@H](O)C1  0.0
CC(C)(Br)CC([SiH3])OC=O  35.8
C[C@@]1(Br)C[C@H](O)O[C@H]([SiH3])C1  37.9
C[C@@H]1C[C@H](O)O[C@H]([SiH3])[C@@H]1Br  39.0
CC(Br)(/C=C/[SiH3])CC(O)O  46.2
C[C@@](Br)(CC=O)C[C@H](O)[SiH3]  51.4
C[C@@](Br)(/C=C/O)C[C@H](O)[SiH3]  57.6

NC1(N)C=CCC2CC2=N1  0.0
N=C(N)/C=C\CN=C1CC1  1.2
NC1(N)C=CCN1C1=CC1  12.7
N=C(N)/C=C\CNC1=CC1  16.9

C=C1CCOC1S  0.0
S/C=C1\CCOC1  1.8
S=CC1CCOC1  2.4
C=C(C=S)CCO  5.4
OCCC1=CSC1  10.3